Loss of methanethiol, calculated (electronic energies, gas phase; products apart; closed-shell steps only; machine-learned potential, ±0.6 kcal/mol)

(reaction energy, barrier; kcal/mol)
CS[C@]1(C)N[Si@@H]1C → C=C1N[SiH]1C.CS: 28, 54
CS[C@H](C)[C@@H](C)[C@@H](C)O → C=C[C@@H](C)[C@@H](C)O.CS: 24, 70
CC[C@H](C)[C@H](C)SC → C=CC(C)CC.CS: 23, 71
C/C=C(\CCNC)SC → CC#CCCNC.CS: 33, 87
CCC(O)(CS)C(=N)N=C=N → CCC(=O)C(=N)N=C=N.CS: 13, 89